Calculated reaction energies (gas phase, no zero-point energy; reactants and products apart; machine-learned potential, ±0.7 kcal/mol)

reaction, reaction energy (kcal/mol)
CC(C)(C)C(=C=N)/N=C/F>>CC(C)(C)C1=NC(F)C1=N,-5.9
CC(C)(C)C(=C=N)/N=C/F>>C=C(C)C.N=C=C=NCF,48.0
CCSSSNC>>CCS.CN=S=S,34.7
CCSSSNC>>C=C.CNSSS,31.8
C=C1CC1PC.N=C/C(O)=C/F>>CP[C@@H]1C[C@]12CNC=C(O)[C@@H]2F,-44.2